Calculated relative energies of isomers, kcal/mol (electronic energies, gas phase; best shapes found; ±0.8 kcal/mol)

C=NC1(C)C(=O)CCC1(N)N < C=NC1(C)C(=C)OCC1(N)N < C=C(OCC(=N)N)/C(C)=N\C < C#CC(C)(N=C)C(N)(N)CO
0.0, 18.9, 24.2, 49.7